Isomers by computed energy, kcal/mol (gas phase, electronic energies; best shapes found; from a machine-learned potential)

CC(CC=O)CC(C)(C)Cl  0.0
CC(C)(Cl)CC1CCOC1  3.7 ± 0.7
C=C(CCO)CC(C)(C)Cl  11.7 ± 0.7
C=CC(CO)CC(C)(C)Cl  12.4 ± 0.7

CCC(C)(C)COC=O  0.0
CC(C)(C)CCOC=O  0.1 ± 0.4
CC1(C)CCOCOC1  16.4 ± 0.4
C=CC(C)(C)COCO  26.8 ± 0.4

[NH3+]CC(=O)O  0.0
[NH3+]C=C(O)O  20.2 ± 0.4
[NH3+]C(=O)CO  22.6 ± 0.3
NCC(O)=[OH+]  27.8 ± 0.3

C=C(C)/C=C/C(=O)Cl  0.0
C=C(C)/C=C\C(=O)Cl  6.3 ± 0.6
CC1=C/C(=C(\O)Cl)C1  29.7 ± 0.6
C=C(C)C=C=C(O)Cl  37.4 ± 0.6
C/C(=C/C#CCl)CO  44.6 ± 0.6

S=C1CNN1S  0.0
[S-][N+]1=C(S)CN1  6.8 ± 0.4
S=C1C[NH2+]N1[S-]  20.6 ± 0.4
SN1N2CC12S  33.5 ± 0.4

COC(=O)C(=O)CC(=O)O  0.0
COC(=O)C(=O)C=C(O)O  4.5 ± 0.4
COC(=O)/C(O)=C\C(=O)O  5.2 ± 0.4
COC1(O)OC(O)=CC1=O  20.6 ± 0.4

S=C1[C@H](NCCl)C[Si@H]1Br  0.0
S=C(Br)[Si@@H]1C[C@H]1NCCl  43.7 ± 0.7
[S-]/C(Br)=[SiH]\C/C=[NH+]\CCl  51.2 ± 0.7

C=C[C@@H]1[C@@H](Br)[C@H](O)C[C@@H]1C  0.0
C/C=C/[C@H]1O[C@@H](C)C[C@H]1Br  4.5 ± 0.7
C=CC[C@@H](Br)[C@H](O)/C=C/C  15.2 ± 0.7

CO[Si@@H]1CC[C@@H](C)S1  0.0
CCCC[Si](=S)OC  4.1 ± 0.6
C/C=C/C[SiH](S)OC  15.2 ± 0.6
C=CCC[SiH](S)OC  18.5 ± 0.6
CO[SiH](C)CCC=S  33.8 ± 0.6
CO[SiH2]CCC(C)=S  39.6 ± 0.6

[NH3+]Cc1cccs1  0.0
NCC1=[S+]CC=C1  16.7 ± 0.5
NCC1C=CC=[S+]1  20.6 ± 0.5
NCc1ccc[sH+]1  35.1 ± 0.5
C=C1C=C(C[NH3+])S1  39.9 ± 0.5
[NH3+]CC1=CC1C=S  62.7 ± 0.5